Isomers, calculated energies in kcal/mol (gas phase, electronic energies; best shapes found; machine-learned potential, ±0.4 kcal/mol)

isomer,energy
CC(=O)C(=O)C=O,0.0
C=C(O)C(=O)C=O,1.2
O=C1CC(O)C1=O,9.9
C=C1OC(O)C1=O,15.3
O=CC1(O)CC1=O,27.9

isomer,energy
CC1=CCC[C@@H](O)[C@@H]1C,0.0
C=C[C@@H]1OC[C@H](C)[C@@H]1C,16.7
C=C/C=C(/C)C(C)CO,20.3
C/C=C\C(C)=C(\C)CO,22.9
C/C=C(C)\C=C/CCO,23.3
C=CC[C@@]1(C)OC[C@H]1C,30.9